Substituent effects on [R]COP(=O)(O)O ([1,3] hydrogen shift), calculated (gas phase, electronic energies; lowest routes found; machine-learned potential, ±0.03 eV)

R = aminomethyl: NCCOP(=O)(O)O → NCCOP(=O)([O-])[OH2+]

barrier relative to R = H, reaction energy (eV)
R = dimethylamino, -0.02, +1.40
R = 2-thienyl, -0.02, +1.39
R = trifluoromethyl, -0.02, +1.36
R = vinyl, 0.00, +1.38
R = isopropyl, 0.00, +1.41
R = H, 0.00, +1.41
R = hydroxy, +0.01, +1.41
R = ethynyl, +0.01, +1.41
R = methyl, +0.02, +1.41
R = chloromethyl, +0.03, +1.40
R = methoxy, +0.05, +1.42
R = fluoromethyl, +0.05, +1.41
R = aminomethyl, +0.06, +1.39
R = allyl, +0.06, +1.43
R = trifluoromethoxy, +0.11, +1.40
R = 2-hydroxyethyl, +0.22, +1.54
R = 2-oxopropyl, +0.23, +1.25
R = methoxymethyl, +0.26, +1.14
(R = H: 1.95 eV)